Calculated reactions (gas phase, electronic energies; relative to separate molecules; from a machine-learned potential)

# C=C=Cc1cccs1.CCO
* CCO/C(C)=C/c1cccs1, activation energy 196 ± 3 kJ/mol
* CCO/C(C)=C\c1cccs1, activation energy 200 ± 3 kJ/mol
* C=CC(OCC)c1cccs1, activation energy 220 ± 3 kJ/mol
# CN(C)C(O)Cc1cccs1
* CNC.O=CCc1cccs1, activation energy 155 ± 3 kJ/mol
* CN(C)/C=C/c1cccs1.O, activation energy 211 ± 3 kJ/mol
* C=C1C=CCS1.CN(C)C=O, activation energy 302 ± 3 kJ/mol
* CN(C)[C@@H]1C[C@@H]2SC=C[C@H]2O1, activation energy 340 ± 9 kJ/mol
# C#CCC=C=C.C=CO
* C#CC/C=C(\C)CC=O, activation energy 101 ± 2 kJ/mol
* C=C=CCC(=C)CC=O, activation energy 111 ± 2 kJ/mol
* C#CCCC(=C)CC=O, activation energy 112 ± 2 kJ/mol
* C#CCC(C=C)CC=O, activation energy 127 ± 2 kJ/mol
# C=C=CS(C)=O.Nc1ccccc1
* C=C1C2C=CC(C(N)=C2)C1S(C)=O, activation energy 133 ± 4 kJ/mol
* [CH2-]C#C[S+](C)OC1(N)C=CC=CC1, activation energy 277 ± 4 kJ/mol
# C=C=Cc1ccccc1.Cl
* C=C(Cl)/C=C1/C=CC=CC1, activation energy 159 ± 3 kJ/mol
* C/C(Cl)=C/c1ccccc1, activation energy 167 ± 3 kJ/mol
* C=C(Cl)Cc1ccccc1, activation energy 177 ± 3 kJ/mol
* C=C=CC1(Cl)C=CC=CC1, activation energy 193 ± 3 kJ/mol
* ClC/C=C/c1ccccc1, activation energy 193 ± 3 kJ/mol
* C=C=C[C@@H]1C=CC=C[C@H]1Cl, activation energy 227 ± 3 kJ/mol
# C=C=CS(C)(=O)=O.c1c[nH]cn1
* C=C1C=S(C)(=O)OC2NC=NC12, activation energy 145 ± 4 kJ/mol
# C#[N+][O-].C=C=CCl
* Cl/C=C1\CC=NO1, activation energy 53 ± 2 kJ/mol
* C=C1C=NOC1Cl, activation energy 58 ± 2 kJ/mol
* C=C1ON=CC1Cl, activation energy 68 ± 2 kJ/mol
* C=[N+]([O-])CC#CCl, activation energy 192 ± 2 kJ/mol
# CN/N=C/CF.S=C1COCS1
* C/N=N/[C@@H](CF)[C@@]1(S)COCS1, activation energy 61 ± 4 kJ/mol
* CN(/N=C/CF)C1(S)COCS1, activation energy 103 ± 4 kJ/mol
* CN(/N=C/CF)SC1COCS1, activation energy 226 ± 4 kJ/mol